Loss of acetylene, calculated reaction energy and barrier (gas phase, electronic energies; products apart, ions in contact; closed-shell steps only; machine-learned potential, ±0.6 kcal/mol)

reaction energy, barrier in kcal/mol
C=CNC#CCC | C#C.CCC=C=N | +25.7 | 64.5
C=CC(CC)C(=C)Br | C#C.CC/C=C(/C)Br | +35.5 | 67.9
C#C/C(O)=N\C(C)=C\OC | C#C.CO/C=C(\C)N=C=O | +3.6 | 68.3
C#C[C@@H]1CCN[C@H](O)N1 | C#C.OC1N=CCCN1 | +21.7 | 68.7
C=C/C(C#COC#N)=C(\C)S | C#C.CC(S)=C=C=COC#N | +35.4 | 69.5
C#CC(C=C)C=C=S | C#C.C#C/C=C/C=S | +29.1 | 71.9
C=CC(O)(OC)/C(F)=C/C | C#C.CC/C(F)=C(/O)OC | +42.5 | 77.0
C=CC(C#N)(CCl)SCC | C#C.CCSC(=C=N)CCl | +60.4 | 82.2
C=CC/C=[NH+]\C(C)(C)C | C#C.C/C=[NH+]\C(C)(C)C | +32.9 | 104.7